[R]C=CC=C with phosphine (addition): computed barriers for 7 substituents R (gas phase, electronic energies; relative to separate molecules; lowest routes found; ±3 kJ/mol)

R = 4-(trifluoromethyl)phenyl: C=C/C=C/c1ccc(C(F)(F)F)cc1.P → FC(F)(F)c1ccc(C/C=C\CP)cc1

| R | barrier relative to R = H (kJ/mol) | reaction energy (kJ/mol) |
|---|---|---|
| H | 0 | -97 |
| isopropyl | 14 | -89 |
| acetamido | 18 | -73 |
| 4-cyanophenyl | 18 | -75 |
| 4-(trifluoromethyl)phenyl | 20 | -75 |
| methoxy | 24 | -63 |
| dimethylamino | 27 | -65 |
(R = H: 146 kJ/mol)